Calculated reaction energies (gas phase, electronic energies; relative to separate molecules; products apart, ions in contact; closed-shell steps only)

Start: CC1=C(Cl)CCC1(C)CBr
* CC1=C(Cl)CCC(C)(Br)C1, ΔE = -24 ± 3 kJ/mol
* CBr.CC1=C(C)C(Cl)=CC1, ΔE = 90 ± 3 kJ/mol  (loss of bromomethane)
* C.CC1=C(CBr)CC=C1Cl, ΔE = 74 ± 3 kJ/mol  (loss of methane)
* C[C@]1(CBr)C[C@@H]2[C@@H](Cl)[C@@]21C, ΔE = 139 ± 3 kJ/mol
* C[C@]12C[C@@]1(CBr)CC[C@@H]2Cl, ΔE = 29 ± 3 kJ/mol

Start: C[C@]1(O)CCO[C@H]1Cl
* CC(O)(C=O)CCCl, ΔE = 16 ± 2 kJ/mol
* CC1=CCOC1Cl.O, ΔE = 58 ± 2 kJ/mol  (loss of water)
* C=C1CCOC1Cl.O, ΔE = 77 ± 2 kJ/mol  (loss of water)
* C=C[C@](C)(O)[C@@H](O)Cl, ΔE = 48 ± 2 kJ/mol
* C[C@H]1CCO[C@]1(O)Cl, ΔE = -20 ± 2 kJ/mol
* C[C@H]1[C@@H](O)CO[C@H]1Cl, ΔE = 13 ± 2 kJ/mol

Start: NNC1=C(F)C1.O=[S+]O/C=C\[O-]
* N/[NH+]=C1C=C\1F.O=CCOS[O-], ΔE = 0 ± 9 kJ/mol  (hydrogen transfer between molecules)

Start: C#CC(C)C=C.CC1C=CCO1
* C=CC(C)=C=C[C@H]1CCO[C@@H]1C, ΔE = -135 ± 2 kJ/mol  (addition)
* C[C@H]1C=C(C[C@]23C[C@H]2[C@@H]3C)CO1, ΔE = -75 ± 2 kJ/mol

Start: CC(Br)C1N(C)N1C
* C[N-]/[N+](C)=C/C(C)Br, ΔE = 13 ± 2 kJ/mol  (ring opening)
* C[N-]/[N+](C)=C\C(C)Br, ΔE = 31 ± 2 kJ/mol  (ring opening)
* C=N[C@H](NC)[C@@H](C)Br, ΔE = -113 ± 2 kJ/mol
* Br.C=CC1N(C)N1C, ΔE = 93 ± 2 kJ/mol  (loss of hydrogen bromide)
* Br.CC=C1N(C)N1C, ΔE = 114 ± 2 kJ/mol  (loss of hydrogen bromide)
* CN1C(CCBr)N1C, ΔE = 8 ± 2 kJ/mol

Start: CC(=O)C/C(O)=[O+]/CCF
* CC(=O)CC(=O)[OH+]CCF, ΔE = 125 ± 3 kJ/mol
* CC(=[OH+])/C=C(/O)OCCF, ΔE = 13 ± 3 kJ/mol  ([1,3] hydrogen shift)
* C.O=C(CC#[O+])OCCF, ΔE = 148 ± 3 kJ/mol  (loss of methane)
* C=C(O)C/C(O)=[O+]/CCF, ΔE = 59 ± 3 kJ/mol  ([1,3] hydrogen shift)